Calculated reaction energies (electronic energies, gas phase; products apart; closed-shell steps only; ±0.03 eV)

product, reaction energy (eV)

C=C1CON(CC)C(=O)C1
C=C.C=C1CON=C(O)C1	1.39  (loss of ethylene)
C=C1C=C(O)N(CC)OC1	0.72  ([1,3] hydrogen shift)
C=C(CO)CC(=O)/N=C\C	-0.82
C=C(C=C=O)CONCC	1.29
C=C1[CH-]O[NH+](CC)C(=O)C1	3.24  (hydrogen shift)